Substituent effects on [R]N1C=CCC1 ([1,2] hydrogen shift), computed (electronic energies, gas phase; closed-shell steps only; lowest routes found; ±2 kJ/mol)

R = silyl: [SiH3]N1C=CCC1 → [SiH3]N1[C]CCC1

barrier, reaction energy (kJ/mol)
silyl: 257, 124
oxiranyl: 250, 109
trifluoromethyl: 269, 142
dimethylphosphino: 259, 122
isopropyl: 260, 101
cyclobutyl: 263, 105